Easiest reactions found, calculated (gas phase, electronic energies; products apart; ±0.5 kcal/mol)

reaction, barrier, reaction energy (kcal/mol)
O=CC(Cl)/C=C\S>>Cl.O=C/C=C/C=S,25,11
O=CC(Cl)/C=C\S>>Cl.O=C/C=C\C=S,29,12
O=CC(Cl)/C=C\S>>C=O.S=C/C=C/Cl,52,25
O=CC(Cl)/C=C\S>>O=CC(Cl)CC=S,62,-2